Computed reactions and their energies (electronic energies, gas phase; products apart; closed-shell steps only; machine-learned potential)

Cc1ccc(C[C@@H](O)[C@@H](O)F)cc1
→ Cc1ccc(CC(O)C=O)cc1.F: ΔE = 12.1 ± 0.9 kcal/mol
→ CC1=CC=C2C[C@H]([C@@H](O)F)O[C@@H]2C1: ΔE = 24.5 ± 0.9 kcal/mol

* * *

C[C@@H](O)[C@@H](O)P(C)C
→ CC(O)C=O.CPC: ΔE = 16.6 ± 0.6 kcal/mol
→ CC(C=O)P(C)C.O: ΔE = 2.1 ± 0.6 kcal/mol
→ C/C=C(\O)P(C)C.O: ΔE = 9.0 ± 0.6 kcal/mol
→ C/C(O)=C/P(C)C.O: ΔE = 1.6 ± 0.6 kcal/mol
→ C=CC(O)P(C)C.O: ΔE = 16.4 ± 0.6 kcal/mol
→ CC(=O)C(O)P(C)C.[H][H]: ΔE = 17.5 ± 0.6 kcal/mol

* * *

COCC[C@@H](O)[C@@H](O)CO
→ COCC/C(O)=C/CO.O: ΔE = 10.1 ± 0.4 kcal/mol
→ COCCC(O)/C=C\O.O: ΔE = 14.9 ± 0.4 kcal/mol
→ C=C(O)C(O)CCOC.O: ΔE = 9.2 ± 0.4 kcal/mol

* * *

C#CC[C@@H](O)[C@H](C)O
→ C=C=C.CC(O)C=O: ΔE = 16.7 ± 0.3 kcal/mol
→ C=C1C[C@@H](O)[C@H](C)O1: ΔE = -24.4 ± 0.3 kcal/mol
→ C/C(O)=C\O.C=C=C: ΔE = 26.9 ± 0.3 kcal/mol
→ C=C1C[C@H]([C@H](C)O)O1: ΔE = -8.1 ± 0.3 kcal/mol
→ C.C#CCC(O)C=O: ΔE = 14.1 ± 0.3 kcal/mol
→ C#CC.CC(O)C=O: ΔE = 15.3 ± 0.3 kcal/mol

* * *

C=CC[C@@H](O)[C@H](C)O
→ C=CC.CC(O)C=O: ΔE = 14.0 ± 0.3 kcal/mol
→ C[C@@H]1O[C@@H](C)C[C@H]1O: ΔE = -10.4 ± 0.3 kcal/mol
→ C[C@@H]1C[C@@H](O)[C@H](C)O1: ΔE = -11.6 ± 0.3 kcal/mol
→ C[C@@H]1C[C@H]([C@H](C)O)O1: ΔE = 2.9 ± 0.3 kcal/mol
→ C=C/C=C/C(C)O.O: ΔE = 10.4 ± 0.3 kcal/mol
→ C=CCC(O)C=C.O: ΔE = 16.2 ± 0.3 kcal/mol
→ C[C@H](O)[C@H]1CCCO1: ΔE = -7.9 ± 0.3 kcal/mol
→ C=CC/C=C(/C)O.O: ΔE = 8.9 ± 0.3 kcal/mol
→ C=CCC(O)C(C)=O.[H][H]: ΔE = 19.9 ± 0.3 kcal/mol
→ C.C=CCC(O)C=O: ΔE = 12.4 ± 0.3 kcal/mol
→ C=CCCO.CC=O: ΔE = 17.0 ± 0.3 kcal/mol

* * *

CC#CC[C@@H](O)[C@H](O)C(C)C
→ C/C=C1\C[C@H]([C@H](O)C(C)C)O1: ΔE = -4.2 ± 0.4 kcal/mol
→ CC1=CC[C@@H](O)[C@@H](C(C)C)O1: ΔE = -27.2 ± 0.4 kcal/mol
→ CC#CC.CC(C)C(O)C=O: ΔE = 14.6 ± 0.4 kcal/mol
→ CC#CCCO.CC(C)C=O: ΔE = 17.9 ± 0.4 kcal/mol